[1,5] hydrogen shift, calculated barrier (electronic energies, gas phase; closed-shell steps only; ±0.6 kcal/mol)

barrier in kcal/mol
C=C/C(SN)=C(\O)OCN>>C/C=C(/SN)C(=O)OCN  18
C=C=C(C#N)OCO>>C#CC(=C=N)OCO  79
CC/C(C)=C(\Cl)C=O>>C/C=C(C)/C(Cl)=C\O  63
C[SiH2]/C(C=N)=C(/C=O)CN>>C[SiH2]/C(=C/N)C(=C=O)CN  34
C=C(C#CCO)CC>>CCC(C)=C=C=CO  68
NC1=CCC=C1CO>>NC1=C(CO)C=CC1  35
O=C=C=C(F)CCl>>OC#C/C(F)=C/Cl  78
CCC/C=C\C=C\OC>>CC/C=C/C=C/COC  73
C=C=C(F)/C(O)=C/C>>C#C/C(F)=C(/O)CC  50
CC1=C(F)N=C(O)C1N>>CC1=C(N)C(O)N=C1F  32
CSC(=S)C#CC1CCC1>>CSC(S)=C=C=C1CCC1  52
COC[N+]#CC1=CC1>>C/[O+]=C/N=C=C1CC1  62
CC/N=C(SF)/C(C)=C\NC>>CCN/C(SF)=C(C)\C=N\C  9
OCN(F)C1=CC=C(Cl)CS1>>OCN(F)C1C=CC(Cl)=CS1  55
COC[N+]#CC1=CC1>>COC[NH+]=C=C1C=C1  85